Calculated reactions and barriers (gas phase, no zero-point energy; relative to separate molecules; from a machine-learned potential, ±0.5 kcal/mol)

reactant: C#[C:1]CC#N.O[NH2:2]
product: [CH-]=[C:1](CC#N)[NH2+:2]O
bonds: formed C1–N2
barrier: 33 kcal/mol
reaction energy: +25 kcal/mol

reactant: C#CC[C:1]#[N:2].N[OH:3]
product: C#CC[C:1](=[NH:2])[O:3]N
bonds: broken O3–H4; formed C1–O3, N2–H4
barrier: 51 kcal/mol
reaction energy: -15 kcal/mol

reactant: C#CC[C:1]#[N:2].O[NH2:3]
product: C#CC[C:1](=[NH:2])[NH:3]O
bonds: broken N3–H4; formed C1–N3, N2–H4
barrier: 52 kcal/mol
reaction energy: -15 kcal/mol